Easiest reactions found, calculated (gas phase, electronic energies; products apart; closed-shell steps only)

Reactions of CC(CC=O)C(C)(C)C
* C=CC(C)(C)C.C=CO, barrier 256 ± 2 kJ/mol, energy change 131 ± 2 kJ/mol
* C=C(C)C(C)(C)C.C=O, barrier 290 ± 2 kJ/mol, energy change 121 ± 2 kJ/mol
* C/C=C/C=O.CC(C)C, barrier 375 ± 2 kJ/mol, energy change 76 ± 2 kJ/mol
* CC(C)C(C)(C)CC=O, barrier 412 ± 2 kJ/mol, energy change 4 ± 2 kJ/mol

---

Reactions of COCC(CC=O)CC(C)C
* COCC(/C=C/O)CC(C)C, barrier 313 ± 2 kJ/mol, energy change 43 ± 2 kJ/mol
* C=O.CC(C)CC(C)CC=O, barrier 397 ± 9 kJ/mol, energy change 41 ± 2 kJ/mol

---

Reactions of CC(=O)CC(CC=O)CC(=O)O
* C[C@]1(O)C[C@H](CC(=O)O)C=CO1, barrier 154 ± 2 kJ/mol, energy change -1 ± 2 kJ/mol
* CC(=O)C[C@H]1C=C(O)O[C@H](O)C1, barrier 182 ± 2 kJ/mol, energy change 68 ± 2 kJ/mol
* C[C@]1(O)C[C@@H](CC=O)C=C(O)O1, barrier 182 ± 2 kJ/mol, energy change 80 ± 2 kJ/mol
* C=CO.CC(=O)/C=C\CC(=O)O, barrier 229 ± 2 kJ/mol, energy change 137 ± 2 kJ/mol
* CC(=O)CC(C)CC(=O)OC=O, barrier 357 ± 2 kJ/mol, energy change 6 ± 2 kJ/mol
* C.O=C=CC(CC=O)CC(=O)O, barrier 378 ± 2 kJ/mol, energy change 116 ± 2 kJ/mol
* C=C=O.CC(CC=O)CC(=O)O, barrier 387 ± 2 kJ/mol, energy change 119 ± 2 kJ/mol

---

Reactions of CC(CC#N)CC=O
* C/C=C\C#N.C=CO, barrier 248 ± 2 kJ/mol, energy change 133 ± 2 kJ/mol
* C[C@H]1C=C=N[C@H](O)C1, barrier 261 ± 2 kJ/mol, energy change 204 ± 2 kJ/mol
* C/C=C\C=O.C=C=N, barrier 296 ± 2 kJ/mol, energy change 210 ± 2 kJ/mol
* CC(/C=C/O)CC#N, barrier 299 ± 2 kJ/mol, energy change 40 ± 2 kJ/mol
* CC1C=COC(=N)C1, barrier 323 ± 2 kJ/mol, energy change 23 ± 2 kJ/mol
* CC1CC=NC(=O)C1, barrier 372 ± 9 kJ/mol, energy change -15 ± 2 kJ/mol
* CC(C=C=N)CC=O, barrier 401 ± 2 kJ/mol, energy change 120 ± 2 kJ/mol

---

Reactions of CC#CC(CC=O)CCCO
* C=C=O.CC=C=CCCCO, barrier 293 ± 2 kJ/mol, energy change 102 ± 2 kJ/mol
* CC1=CC(CC=O)CCCO1, barrier 341 ± 2 kJ/mol, energy change -100 ± 2 kJ/mol
* C=O.CC#CC(CC)CC=O, barrier 395 ± 2 kJ/mol, energy change 79 ± 2 kJ/mol
* CC#C/C=C/C=O.CCCO, barrier 411 ± 2 kJ/mol, energy change 76 ± 2 kJ/mol

---

Reactions of CC(C#N)CC=O
* C=CC#N.C=CO, barrier 261 ± 2 kJ/mol, energy change 141 ± 2 kJ/mol
* CC(C#N)/C=C/O, barrier 295 ± 2 kJ/mol, energy change 37 ± 2 kJ/mol
* CC1[C]NC(=O)C1, barrier 344 ± 3 kJ/mol, energy change 101 ± 2 kJ/mol
* C=C=O.CC=C=N, barrier 371 ± 2 kJ/mol, energy change 202 ± 2 kJ/mol
* CC1=C=NC(O)C1, barrier 371 ± 2 kJ/mol, energy change 304 ± 9 kJ/mol
* C[C@H]1C(=N)[C@H]1C=O, barrier 396 ± 9 kJ/mol, energy change 159 ± 2 kJ/mol
* [C-]#[N+]C(C=O)CC, barrier 456 ± 2 kJ/mol, energy change 102 ± 2 kJ/mol

---

Reactions of CC(CC=O)C(F)(F)F
* C=CC(F)(F)F.C=CO, barrier 277 ± 3 kJ/mol, energy change 156 ± 3 kJ/mol
* CC(/C=C/O)C(F)(F)F, barrier 296 ± 3 kJ/mol, energy change 36 ± 3 kJ/mol
* CC(/C=C\O)C(F)(F)F, barrier 309 ± 3 kJ/mol, energy change 35 ± 3 kJ/mol
* CC(CC=O)=C(F)F.F, barrier 310 ± 3 kJ/mol, energy change 132 ± 3 kJ/mol
* C=C(C)C(F)(F)F.C=O, barrier 336 ± 3 kJ/mol, energy change 137 ± 3 kJ/mol
* CC(F)(F)C(F)CC=O, barrier 451 ± 3 kJ/mol, energy change 47 ± 3 kJ/mol

---

Reactions of O=CCC(CCl)Cc1ccc(C(F)(F)F)cc1
* FC(F)(F)C1=C[C@H]2O[C@@H]3C[C@H](CCl)CC2=C[C@H]13, barrier 273 ± 5 kJ/mol, energy change 222 ± 5 kJ/mol
* C=C1C=CC(C(F)(F)F)=CC1.O=CC/C=C\Cl, barrier 322 ± 5 kJ/mol, energy change 235 ± 5 kJ/mol

---

Reactions of O=CCC(CCCO)C(F)(F)F
* C=CCC(CC=O)C(F)(F)F.O, barrier 308 ± 4 kJ/mol, energy change 53 ± 4 kJ/mol
* CC(CCCOC=O)C(F)(F)F, barrier 315 ± 4 kJ/mol, energy change -61 ± 4 kJ/mol
* F.O=CCC(CCCO)=C(F)F, barrier 327 ± 4 kJ/mol, energy change 127 ± 4 kJ/mol
* C[C@H](C[C@@H](C=O)CO)C(F)(F)F, barrier 395 ± 4 kJ/mol, energy change -4 ± 4 kJ/mol
* C=O.CCC(CC=O)C(F)(F)F, barrier 406 ± 4 kJ/mol, energy change 81 ± 4 kJ/mol
* O=CCC(F)(CCCO)C(F)F, barrier 435 ± 4 kJ/mol, energy change 53 ± 4 kJ/mol

---

Reactions of CS(=O)(=O)C(CC=O)CCN
* C=S1(=O)OC(O)CC1CCN, barrier 203 ± 3 kJ/mol, energy change 164 ± 3 kJ/mol
* CS1(=O)=C(CCN)CC(O)O1, barrier 241 ± 3 kJ/mol, energy change 191 ± 3 kJ/mol
* CS1(=O)(O)NCCC1CC=O, barrier 273 ± 3 kJ/mol, energy change 233 ± 3 kJ/mol
* CC(CCNC=O)S(C)(=O)=O, barrier 274 ± 3 kJ/mol, energy change -74 ± 3 kJ/mol
* C=CC(CC=O)S(C)(=O)=O.N, barrier 284 ± 3 kJ/mol, energy change 64 ± 3 kJ/mol
* CS(=O)(O)=C(CC=O)CCN, barrier 290 ± 3 kJ/mol, energy change 171 ± 3 kJ/mol

---

Reactions of O=CCC(CS)c1ccc(Cl)cc1
* C=S.O=CCCc1ccc(Cl)cc1, barrier 346 ± 4 kJ/mol, energy change 111 ± 4 kJ/mol

---

Reactions of O=CCC(O)CCc1ccccc1
* C=CO.O=CCCc1ccccc1, barrier 167 ± 2 kJ/mol, energy change 105 ± 2 kJ/mol
* C=CO.O/C=C/Cc1ccccc1, barrier 259 ± 2 kJ/mol, energy change 140 ± 2 kJ/mol
* CC=O.O=CCCc1ccccc1, barrier 309 ± 2 kJ/mol, energy change 66 ± 2 kJ/mol
* CCc1ccccc1.O=CCC=O, barrier 400 ± 2 kJ/mol, energy change 81 ± 2 kJ/mol